Loss of carbon dioxide, calculated barrier and reaction energy (gas phase, electronic energies; products apart; closed-shell steps only; from a machine-learned potential, ±0.6 kcal/mol)

barrier, reaction energy in kcal/mol
- NN(Cl)C(=O)O → NNCl.O=C=O: 35.0, -9.2
- N=N[Si]1(Br)CCOC(=O)O1 → O=C=O.[O-][Si]1(Br)CC[NH+]=N1: 60.9, 6.3
- CC1(Cl)COC(=O)O1 → CC(Cl)C=O.O=C=O: 67.8, -1.6
- CC(=O)ONCCC(=O)O → CCNOC(C)=O.O=C=O: 77.4, -5.3
- CC(=O)ONCC(=O)O → CNOC(C)=O.O=C=O: 78.8, -5.6